Computed reactions and barriers (gas phase, electronic energies; reactants and products apart; closed-shell steps only; from a machine-learned potential)

C=[C:1]([NH2:2])[CH2:3]C(C)=[C:4](C)C>>C=[C:1]=[NH:2].CC(=[CH2:3])[CH:4](C)C
broken C1-C3, N2-H5; formed C4-H5
ΔE +131 ± 3 kJ/mol; barrier 265 ± 3 kJ/mol

C=C(C[C:2](C)=[C:3](C)C)[NH2:1]>>C=C1C[CH:2](C)[C:3](C)(C)[NH:1]1
broken N1-H4; formed N1-C3, C2-H4
ΔE -56 ± 3 kJ/mol; barrier 297 ± 9 kJ/mol

* * *

CC(=O)P(C)[OH:1].C[C@H]1[C:2](=O)[C@H:3]1Br>>CC(=O)P(C)[O:1][C:2](=O)C(C)[CH2:3]Br
broken O1-H4, C2-C3; formed O1-C2, H4-C3
ΔE -243 ± 4 kJ/mol; barrier 129 ± 4 kJ/mol

CP(O)[C:1](C)=[O:2].C[C@H]1C(=[O:3])[C@H:4]1Br>>C[C@H]1C([O:3][C@:1](C)(P(C)O)[OH:2])=[C:4]1Br
broken C4-H5; formed C1-O3, O2-H5
ΔE +46 ± 4 kJ/mol; barrier 157 ± 4 kJ/mol

CP(O)C(=O)[CH3:1].C[C@@H]1[C@H](Br)[C:2]1=[O:3]>>C[C@@H]1[C@H](Br)[C@:2]1([CH2:1]C(=O)P(C)O)[OH:3]
broken C1-H4; formed C1-C2, H4-O3
ΔE -123 ± 4 kJ/mol; barrier 271 ± 4 kJ/mol

* * *

CN1N=C(Br)[C:3](=[S:4])S1.CO[C:1]1=C[NH:2]S1>>CO[C@@:1]1([S:4][C@@H:3]2SN(C)N=C2Br)C=[N:2]S1
broken N2-H5; formed C1-S4, H5-C3
ΔE -37 ± 4 kJ/mol; barrier 113 ± 4 kJ/mol

CN1N=C(Br)[C:2](=[S:3])S1.COC1=C[NH:1]S1>>COC1=C[N:1]([S:3][CH:2]2SN(C)N=C2Br)S1
broken N1-H4; formed N1-S3, H4-C2
ΔE +21 ± 4 kJ/mol; barrier 212 ± 4 kJ/mol

* * *

C=C(Cl)[C:4]1=[CH:5]C1.O=[C:1](F)[S:2][S:3]F>>C=C(Cl)[C:4]1([S:3](F)=[S:2])C[CH:5]1[C:1](=O)F
broken C1-S2; formed C1-C5, S3-C4
ΔE -183 ± 4 kJ/mol; barrier 83 ± 4 kJ/mol

C=C(Cl)C1=[CH:3][CH2:4]1.O=[C:1](F)[S:2]SF>>C=C(Cl)C([CH:3]([C:1](=O)F)[S:2]SF)=[CH2:4]
broken C1-S2, C3-C4; formed C1-C3, S2-C3
ΔE -234 ± 4 kJ/mol; barrier 100 ± 4 kJ/mol

C=C(Cl)C1=[CH:3][CH2:4]1.FSS[C:2](F)=[O:1]>>C=C(Cl)C1=[CH:4][C@@H:3]1[C@:2](F)(SSF)[OH:1]
broken C4-H5; formed O1-H5, C2-C3
ΔE -47 ± 4 kJ/mol; barrier 117 ± 4 kJ/mol

C=C(Cl)C1=[CH:3][CH2:4]1.FSS[C:2](F)=[O:1]>>C=C(Cl)C1=[CH:4][C@@H:3]1[O:1][C@H:2](F)SSF
broken C4-H5; formed O1-C3, C2-H5
ΔE +2 ± 4 kJ/mol; barrier 167 ± 4 kJ/mol

C=C(Cl)[C:3]1=C[CH2:4]1.FSS[C:2](F)=[O:1]>>C=C(Cl)[C:3]1([O:1][CH:2](F)SSF)C=[CH:4]1
broken C4-H5; formed O1-C3, C2-H5
ΔE +21 ± 4 kJ/mol; barrier 171 ± 4 kJ/mol

Cl[C:4](C1=CC1)=[CH2:3].O=[C:1](SSF)[F:2]>>O=[C:1](SSF)[C:4](Cl)(C1=CC1)[CH2:3][F:2]
broken C1-F2; formed C1-C4, F2-C3
ΔE -35 ± 4 kJ/mol; barrier 229 ± 4 kJ/mol

* * *

C=NC(O)[NH2:3].S=c1[nH][nH]s[cH:1][n:2]o1>>C=N[C@H](O)[NH:3][C@H:1]1SNNC(=S)O[NH:2]1
broken N3-H4; formed C1-N3, N2-H4
ΔE -79 ± 4 kJ/mol; barrier 186 ± 4 kJ/mol

* * *

C=C(CCl)[C@]1(N)CC[C@H:1]([OH:2])[NH:3]1>>C=C(CCl)C(N)(CC[CH:1]=[O:2])[NH2:3]
broken C1-N3, O2-H4; formed N3-H4
ΔE +35 ± 3 kJ/mol; barrier 171 ± 3 kJ/mol

C=C(CCl)[C@]1(N)CC[C@H:1]([OH:2])[NH:3]1>>C=C(CCl)C1(N)CC[CH:1]=[N:3]1.[OH2:2]
broken C1-O2, N3-H4; formed O2-H4
ΔE +37 ± 3 kJ/mol; barrier 222 ± 3 kJ/mol

C=C(CCl)[C@]1(N)C[CH2:1][C@H:2]([OH:3])N1>>C=C(CCl)C1(N)C[CH:1]=[CH:2]N1.[OH2:3]
broken C1-H4, C2-O3; formed O3-H4
ΔE +64 ± 3 kJ/mol; barrier 235 ± 3 kJ/mol

C=C(CCl)[C@@:1]1([NH2:2])CC[C@@H](O)[NH:3]1>>C=C(CCl)[C:1](CCC(O)[NH2:3])=[NH:2]
broken C1-N3, N2-H4; formed N3-H4
ΔE +27 ± 3 kJ/mol; barrier 235 ± 3 kJ/mol

N[C@@]1([C:2](CCl)=[CH2:1])CC[C@H]([OH:3])N1>>N[C@@]12CC[C@@H](N1)[O:3][C@@:2]2(CCl)[CH3:1]
broken O3-H4; formed C1-H4, C2-O3
ΔE -26 ± 3 kJ/mol; barrier 245 ± 3 kJ/mol

* * *

C[CH:3]([CH2:2]C#[CH:1])[SH:4]>>C(=[CH2:1])=[CH2:2].C[CH:3]=[S:4]
broken C2-C3, S4-H5; formed C1-H5
ΔE +97 ± 2 kJ/mol; barrier 191 ± 2 kJ/mol

C#C[CH2:1][CH:2](C)[SH:3]>>C#C/[CH:1]=[CH:2]/C.[SH2:3]
broken C1-H4, C2-S3; formed S3-H4
ΔE +78 ± 2 kJ/mol; barrier 290 ± 2 kJ/mol

CC(C[C:2]#[CH:1])[SH:3]>>CC1C[C:2](=[CH2:1])[S:3]1
broken S3-H4; formed C1-H4, C2-S3
ΔE -71 ± 2 kJ/mol; barrier 292 ± 2 kJ/mol

C#CC[CH:1]([CH3:2])[SH:3]>>C#CC[CH:1]=[CH2:2].[SH2:3]
broken C1-S3, C2-H4; formed S3-H4
ΔE +97 ± 2 kJ/mol; barrier 306 ± 2 kJ/mol

C#CC[CH:1]([CH3:2])[SH:3]>>C#CC[CH:1]=[S:3].[CH4:2]
broken C1-C2, S3-H4; formed C2-H4
ΔE +94 ± 2 kJ/mol; barrier 384 ± 9 kJ/mol

* * *

C[C@@H](Br)[C@:1](CN)([F:2])[SH:3]>>CC(Br)[C:1](CN)=[S:3].[FH:2]
broken C1-F2, S3-H4; formed F2-H4
ΔE +46 ± 2 kJ/mol; barrier 204 ± 2 kJ/mol

C[C@@H](Br)[C@:1](F)([SH:2])[CH2:3]N>>CC(Br)[C:1](F)=[S:2].N[CH3:3]
broken C1-C3, S2-H4; formed C3-H4
ΔE +93 ± 2 kJ/mol; barrier 317 ± 2 kJ/mol

C[C@@H:1](Br)[C@@:2](F)(CN)[SH:3]>>C[CH2:1]Br.NC[C:2](F)=[S:3]
broken C1-C2, S3-H4; formed C1-H4
ΔE +74 ± 2 kJ/mol; barrier 338 ± 2 kJ/mol